Calculated reactions (electronic energies, gas phase; relative to separate molecules; ±4 kJ/mol)

C1=C(C2=[CH:1][NH:2]2)C1.C1=CC([N:4]=[CH2:3])S1>>C1=C[C@H]([NH:4][CH2:3][C@@H:1]2C(C3=CC3)=[N:2]2)S1
broken N2–H5; formed C1–C3, H5–N4
barrier 43 kJ/mol

C1=C([C:1]2=C[NH:2]2)C1.C=NC1S[CH:4]=[CH:3]1>>C=N[C@@H]1S[C@@H:4]([C@@:1]2(C3=CC3)C=[N:2]2)[CH2:3]1
broken N2–H5; formed C1–C4, H5–C3
barrier 67 kJ/mol